[1,2] shift of a group, calculated barrier (gas phase, no zero-point energy; from a machine-learned potential, ±2 kJ/mol)

barrier in kJ/mol
CC(C)(Cl)C(=S)Cl → CC(C)(Cl)[C]SCl: 212
Cc1[nH]c(=O)c2nc1CC2 → Cc1[nH]c(=O)n2c1CC[C]2: 38
B/C(F)=N/C → C[N+]#C[BH2-]F: 28
N[C@@]12BC[C@@H](C1)[C@@H]2Cl → [NH2+]=C1[BH-]2CC(C2)C1Cl: 27